Substituent effects on [R]COC(=O)OC with hydrogen sulfide, computed (electronic energies, gas phase; reactants and products apart; lowest routes found; machine-learned potential, ±0.6 kcal/mol)

R = chloromethyl: COC(=O)OCCCl.S → COC(=O)S.OCCCl

| R | barrier (kcal/mol) | reaction energy (kcal/mol) |
|---|---|---|
| ethyl | 48.0 | 8.2 |
| chloromethyl | 49.5 | 5.6 |
| silyl | 47.6 | 8.8 |
| methyl | 48.2 | 8.2 |
| hydroxy | 49.0 | 7.1 |
| trifluoromethoxy | 53.0 | 3.1 |